Addition: 6 computed examples (gas phase, no zero-point energy; relative to separate molecules; closed-shell steps only; ±0.8 kcal/mol)

barrier, reaction energy in kcal/mol
N=N/C=C\S.OC1C=C1CBr>>N=N[C@@H](C=S)[C@H]1[C@H](O)[C@@H]1CBr  21.2  -42.0
N=CC(O)(F)P.OC1=NNCO1>>N[C@@H](OC1=NNCO1)[C@@](O)(F)P  12.2  -13.6
C=C1C(O)N1O.CN/C(C)=N/O>>C=C(NC)N(O)[C@@]1(C)[C@@H](O)N1O  51.6  -18.6
C=CONC=O.CP(O)CO>>CC(ONC=O)OP(C)CO  33.6  -24.5
NC1C=CC1=O.NCOC[SiH3]>>NCO[C@@H]([SiH3])[C@@H]1CC(=O)[C@H]1N  76.2  -28.4
N/C=C(/F)CO.N=C(N)CF>>N/C(=C\F)N[C@@H](N)[C@@H](F)CO  43.2  -11.7